Easiest reactions found, calculated (electronic energies, gas phase; products apart; ±0.4 kcal/mol)

From CC#CC[SiH2]C

| product | barrier (kcal/mol) | reaction energy (kcal/mol) |
|---|---|---|
| C=C=C(C)[SiH2]C | 49.2 | 1.1 |
| C=C=CC.C=[SiH2] | 62.0 | 56.8 |
| C=C=C=C[SiH2]C.[H][H] | 89.5 | 45.4 |